Calculated reactions and barriers (electronic energies, gas phase; reactants and products apart; machine-learned potential)

reactant: O=[C:2]=C/C=[CH:1]/C[C:3]#[CH:4]
product: O=[C:2]1C=C[CH:1]2C[C:3]2=[CH:4]1
bonds: formed C1-C3, C2-C4
reaction energy: -10.7 ± 0.3 kcal/mol
barrier: 41.8 ± 0.3 kcal/mol

reactant: O=C=[CH:2]/C=[CH:1]/C[C:3]#[CH:4]
product: O=C=[C:2]=C[CH:1]1C[C:3]1=[CH2:4]
bonds: broken C2-H5; formed C1-C3, C4-H5
reaction energy: 17.6 ± 0.3 kcal/mol
barrier: 61.4 ± 0.3 kcal/mol

reactant: O=C=C/[CH:1]=C/[CH2:2][C:3]#[CH:4]
product: O=C=C[CH:1]1C=[CH:2][CH:3]=[CH:4]1
bonds: broken C2-H5; formed C1-C4, C3-H5
reaction energy: -29.3 ± 0.3 kcal/mol
barrier: 67.1 ± 0.3 kcal/mol

reactant: C#C[CH2:2]/C=C/C=[C:1]=O
product: C#C/[CH:2]=C/C=C\[CH:1]=O
bonds: broken C2-H3; formed C1-H3
reaction energy: -4.5 ± 0.3 kcal/mol
barrier: 71.2 ± 0.6 kcal/mol

reactant: C[C@@H]1O[C@@H:2]([Br:3])/C1=N\[CH3:1]
product: CC1O[CH:2]=C1N=[CH2:1].[BrH:3]
bonds: broken C1-H4, C2-Br3; formed Br3-H4
reaction energy: 26.6 ± 0.6 kcal/mol
barrier: 44.5 ± 0.6 kcal/mol

reactant: C/N=C1/[C@H:1](C)[O:2][C@H:3]1[Br:4]
product: C/N=C(/[CH:1](C)[Br:4])[CH:3]=[O:2]
bonds: broken C1-O2, C3-Br4; formed C1-Br4
reaction energy: -12.2 ± 0.6 kcal/mol
barrier: 56.4 ± 0.6 kcal/mol

reactant: C/N=C1\[C@H](Br)[O:3][C@H:1]1[CH3:2]
product: C/N=C(\C(Br)[OH:3])[CH:1]=[CH2:2]
bonds: broken C1-O3, C2-H4; formed O3-H4
reaction energy: -4.6 ± 0.6 kcal/mol
barrier: 57.5 ± 0.6 kcal/mol

reactant: C/[N:1]=C1\[C@H](Br)O[C@H:2]1C
product: C[NH:1]C1=[C:2](C)OC1Br
bonds: broken C2-H3; formed N1-H3
reaction energy: 9.4 ± 0.6 kcal/mol
barrier: 91.3 ± 0.6 kcal/mol

reactant: CC[S:3][PH:4]C.NSCC[CH:1]=[O:2]
product: CC[S:3][CH:1](CCSN)[O:2][PH:4]C
bonds: broken S3-P4; formed C1-S3, O2-P4
reaction energy: -9.4 ± 0.8 kcal/mol
barrier: 35.8 ± 0.8 kcal/mol

reactant: CCS[PH:3]C.NSCC[CH:1]=[O:2]
product: CCS[P:3](C)[CH:1](CCSN)[OH:2]
bonds: broken P3-H4; formed C1-P3, O2-H4
reaction energy: -18.4 ± 0.8 kcal/mol
barrier: 41.8 ± 0.8 kcal/mol

reactant: C=NC[CH:1]1O[SiH2][S:2]1
product: C=NC/[CH:1]=[O+]\[SiH2][S-:2]
bonds: broken C1-S2
reaction energy: 25.5 ± 0.5 kcal/mol
barrier: 35.6 ± 0.5 kcal/mol

reactant: C=NC[CH:1]1S[SiH2][O:2]1
product: C=NC/[CH:1]=[S+]/[SiH2][O-:2]
bonds: broken C1-O2
reaction energy: 33.5 ± 0.5 kcal/mol
barrier: 47.0 ± 0.5 kcal/mol

reactant: C=NC[CH:1]1O[SiH2:2][S:3]1
product: C=NC[C:1](O[SiH3:2])=[S:3]
bonds: broken C1-H4, Si2-S3; formed Si2-H4
reaction energy: 15.7 ± 0.5 kcal/mol
barrier: 78.7 ± 0.5 kcal/mol